Loss of methanethiol, calculated reaction energy (gas phase, electronic energies; products apart; closed-shell steps only; ±0.6 kcal/mol)

(reaction energy; kcal/mol)
- CS[C@@]1(N)C[C@@]1(C)F → CC1(F)CC1=N.CS: 34.6
- CS[C@@H]1NC[C@H]1O → CS.OC1=CNC1: 28.0
- CN=C=C=C(S)SC → CN=C=C=C=S.CS: 7.3
- CSC(C)(F)SCCl → C=C(F)SCCl.CS: 26.2
- CS[C@@H]1NC[C@H]1O → CS.OC1C=NC1: 21.8